Easiest reactions found, calculated (gas phase, no zero-point energy; reactants and products apart; closed-shell steps only)

product, barrier, reaction energy (kcal/mol)

Reactions of C[C@]1(Cl)C[C@@H](NN)C1
CC1=CC(NN)C1.Cl	53 ± 1	24 ± 1
C=C1CC(NN)C1.Cl	55 ± 1	24 ± 1
CC1(Cl)CC(=N)C1.N	73 ± 1	-13 ± 1
CC(C)(Cl)C/C=N\N	86 ± 1	-15 ± 1
CC(C)(Cl)C/C=N/N	88 ± 1	-16 ± 1

Reactions of CC1([SiH3])C=C1.O=C1OC1=C=S
C[C@@]1([SiH3])[C@H]2C(=S)[C@@]3(OC3=O)[C@H]21	8 ± 1	-74 ± 1
C[C@]1([SiH3])[C@@H]2C(=C=S)[C@@H]21.O=C=O	8 ± 1	-77 ± 1
CC1([SiH2]C=C=S)C=C1.O=C=O	12 ± 1	-92 ± 1
O=C=O.[SiH3]C1(CC=C=S)C=C1	24 ± 1	-75 ± 1

Reactions of N=CC1(F)CNS1
C=NS/C(F)=C\N	53 ± 2	-1 ± 1
C=N.N=CC(F)=S	56 ± 2	7 ± 1